Easiest reactions found, calculated (electronic energies, gas phase; products apart; closed-shell steps only; from a machine-learned potential)

Reactions of CP(C)COC(=N)Cc1ccc(Cl)cc1

| product | barrier (kcal/mol) | reaction energy (kcal/mol) | kind |
|---|---|---|---|
| CP(C)CO.N#CCc1ccc(Cl)cc1 | 68.5 ± 1.1 | 13.2 ± 1.1 |  |

Reactions of COCC(=N)OCCF

| product | barrier (kcal/mol) | reaction energy (kcal/mol) | kind |
|---|---|---|---|
| C=CF.COCC(N)=O | 51.5 ± 0.6 | 2.3 ± 0.6 |  |
| COCC(=O)NCCF | 58.8 ± 0.6 | -16.1 ± 0.6 | [1,3] shift of a group |
| C=C(N)OCCF.C=O | 67.3 ± 0.6 | 20.6 ± 0.6 | loss of formaldehyde |
| C=COC(=N)COC.F | 67.8 ± 0.6 | 12.4 ± 0.6 | loss of hydrogen fluoride |
| COCC#N.OCCF | 68.9 ± 0.6 | 14.3 ± 0.6 |  |
| C=CF.COCC(=N)O | 75.8 ± 0.6 | 14.5 ± 0.6 |  |
| COCC(=N)OC(C)F | 85.3 ± 0.7 | -9.1 ± 0.6 |  |
| COC.N#COCCF | 114.5 ± 0.6 | 31.3 ± 0.6 |  |

Reactions of N=C(COc1ccccc1)OC[SiH3]

| product | barrier (kcal/mol) | reaction energy (kcal/mol) | kind |
|---|---|---|---|
| C=C(NC1C=CC=CC1=O)OC[SiH3] | 56.9 ± 0.9 | 28.4 ± 0.9 | [3,3] sigmatropic shift |
| [SiH3]COC1=NC2(C=CC=CC2)OC1 | 85.3 ± 0.9 | 18.1 ± 0.9 |  |

Reactions of N=C(C[SiH3])OCO

| product | barrier (kcal/mol) | reaction energy (kcal/mol) | kind |
|---|---|---|---|
| C=O.NC(=O)C[SiH3] | 18.2 ± 0.5 | 6.5 ± 0.5 | loss of formaldehyde |
| C=C=N.OCO[SiH3] | 51.6 ± 0.5 | 18.7 ± 0.5 |  |
| C=O.N=C(O)C[SiH3] | 56.3 ± 0.5 | 17.9 ± 0.5 | loss of formaldehyde |
| CC(=N)OCO[SiH3] | 64.0 ± 0.5 | -19.6 ± 0.5 |  |
| N/C(=C\[SiH3])OCO | 68.2 ± 0.5 | 12.2 ± 0.5 | [1,3] hydrogen shift |

Reactions of CCOC(=N)CCF

| product | barrier (kcal/mol) | reaction energy (kcal/mol) | kind |
|---|---|---|---|
| C=C.NC(=O)CCF | 50.4 ± 0.6 | 5.4 ± 0.6 | loss of ethylene |
| CCNC(=O)CCF | 55.9 ± 0.6 | -16.8 ± 0.6 | [1,3] shift of a group |
| C=C.N=C(O)CCF | 69.9 ± 0.6 | 17.5 ± 0.6 | loss of ethylene |
| CCO.N=C=CCF | 76.6 ± 0.6 | 38.6 ± 0.6 | loss of ethanol |
| CCOC(=N)C(C)F | 88.2 ± 0.6 | -3.3 ± 0.6 |  |
| CC=O.N[C]CCF | 89.6 ± 0.6 | 55.2 ± 0.6 | loss of acetaldehyde |
| CCF.CCOC#N | 106.1 ± 0.6 | 25.4 ± 0.6 |  |

Reactions of CC(=O)CCOC(=N)Cc1ccncc1

| product | barrier (kcal/mol) | reaction energy (kcal/mol) | kind |
|---|---|---|---|
| CC(=O)CCO.N=C=Cc1ccncc1 | 76.3 ± 1.1 | 32.6 ± 1.1 |  |
| CC(=O)CCOC(=N)/C=C1\C=CN=CC1 | 92.7 ± 1.1 | 28.9 ± 1.1 | [1,3] hydrogen shift |

Reactions of N=C(CCCl)OCB(O)O

| product | barrier (kcal/mol) | reaction energy (kcal/mol) | kind |
|---|---|---|---|
| C=CC(=N)OCB(O)O.Cl | 65.4 ± 0.7 | 17.6 ± 0.7 | loss of hydrogen chloride |
| N=C=CCCl.OCB(O)O | 82.0 ± 0.7 | 36.0 ± 0.7 |  |
| CCCl.N#COCB(O)O | 106.8 ± 0.7 | 24.6 ± 0.7 |  |

Reactions of COC(=N)CC1CO1

| product | barrier (kcal/mol) | reaction energy (kcal/mol) | kind |
|---|---|---|---|
| COC(=N)/C=C/CO | 59.6 ± 0.6 | -10.1 ± 0.6 |  |
| COC(=N)/C=C\CO | 61.1 ± 0.6 | -8.7 ± 0.6 |  |
| COC(=N)CCC=O | 62.0 ± 2.1 | -22.2 ± 0.6 |  |
| COC(=N)CC(C)=O | 62.8 ± 2.1 | -27.8 ± 0.6 |  |
| CO.N#CCC1CO1 | 65.3 ± 0.6 | 13.8 ± 0.6 | loss of methanol |

Reactions of CC(=N)OCF

| product | barrier (kcal/mol) | reaction energy (kcal/mol) | kind |
|---|---|---|---|
| CC(=O)NCF | 60.8 ± 0.4 | -15.7 ± 0.4 | [1,3] shift of a group |
| CC#N.OCF | 61.0 ± 0.4 | 10.5 ± 0.4 |  |
| C=O.CC(=N)F | 63.2 ± 0.4 | 18.0 ± 0.4 | loss of formaldehyde |
| C=C(N)OCF | 70.2 ± 0.4 | 11.4 ± 0.4 | [1,3] hydrogen shift |
| C[C@]1(N)O[C@H]1F | 76.6 ± 2.0 | 13.0 ± 0.4 |  |
| CC=N.O=CF | 78.8 ± 0.4 | 10.4 ± 0.4 |  |
| C[C]N.O=CF | 83.6 ± 0.4 | 45.2 ± 0.4 |  |
| C.N#COCF | 109.8 ± 0.4 | 28.0 ± 0.4 | loss of methane |

Reactions of CP(C)CC(=N)OC[N+](=O)[O-]

| product | barrier (kcal/mol) | reaction energy (kcal/mol) | kind |
|---|---|---|---|
| CP12(C)CC(=N)OCN(O1)O2 | 36.9 ± 0.8 | -2.6 ± 0.8 |  |
| C=O.CP(C)CC#N.O=NO | 45.3 ± 0.8 | 22.9 ± 0.8 |  |
| CP(C)(=O)CC(=N)OCN=O | 55.1 ± 2.2 | -39.3 ± 0.8 | [1,6] shift of a group |
| C=O.CP(C)CC(=N)ON=O | 60.0 ± 0.8 | 21.3 ± 0.8 | loss of formaldehyde |
| CP(C)CC(=N)O/C=[N+](\[O-])O | 71.9 ± 0.8 | 19.8 ± 0.8 | [1,3] hydrogen shift |

Reactions of CC#CCOC(=N)Cc1ccco1

| product | barrier (kcal/mol) | reaction energy (kcal/mol) | kind |
|---|---|---|---|
| C=C=C(C)NC(=O)Cc1ccco1 | 34.6 ± 0.9 | -16.0 ± 0.9 | [3,3] sigmatropic shift |
| C=C1CC=CO1.CC#CCOC#N | 64.4 ± 0.9 | 45.6 ± 0.9 |  |

Reactions of COCCOC(=N)CCN

| product | barrier (kcal/mol) | reaction energy (kcal/mol) | kind |
|---|---|---|---|
| COCCNC(=O)CCN | 55.3 ± 0.7 | -19.2 ± 0.7 | [1,3] shift of a group |
| COCCO.N#CCCN | 69.6 ± 0.7 | 8.4 ± 0.7 |  |
| C=COC.N=C(O)CCN | 73.9 ± 0.7 | 8.6 ± 0.7 |  |
| COCCNCCC(=N)O | 80.2 ± 0.7 | -6.1 ± 0.7 |  |
| C=N.COCCOC(C)=N | 85.4 ± 2.1 | 20.6 ± 0.7 |  |
| CCN.COCCOC#N | 103.9 ± 0.8 | 26.9 ± 0.7 |  |
| COCCO/N=C\CCN | 126.4 ± 0.7 | 39.3 ± 0.7 |  |